Isomers by computed energy, kcal/mol (electronic energies, gas phase; best shapes found; ±0.6 kcal/mol)

| isomer | energy |
|---|---|
| C[C@@H]1CBN(C)[C@@](O)([SiH3])[C@@H]1C | 0.0 |
| C[C@@H]1[C@@H](C)CBN(C)[C@@]1(O)[SiH3] | 0.4 |
| BN(C)[C@]1([SiH3])OC[C@H](C)[C@H]1C | 17.0 |
| BN(C)[C@@](O)([SiH3])[C@H](C)C(=C)C | 28.2 |

| isomer | energy |
|---|---|
| C=CC#CC(=N)ON | 0.0 |
| N=C=C=C=CCON | 25.6 |
| CC=C=C1N=C1ON | 38.2 |
| NOC(N)=C=C1C=C1 | 51.1 |
| [NH-]C1=C=C=CC[NH2+]O1 | 57.8 |

| isomer | energy |
|---|---|
| C=C(CO)N(S)SC | 0.0 |
| CSN(S)C1(C)CO1 | 7.2 |
| C=C(CO)N([S-])[SH+]C | 33.6 |

| isomer | energy |
|---|---|
| CC1=C2CC2C(=O)N1 | 0.0 |
| CC1=N[C@@]23CC[C@@]12O3 | 59.7 |
| C=C1N[C@@]23CC[C@@]12O3 | 63.5 |
| C[C@@H]1N[C@@]23C=C[C@@]12O3 | 74.9 |
| CC1=C2CC=C(N1)O2 | 95.2 |